Lowest calculated barriers found (electronic energies, gas phase; reactants and products apart; closed-shell steps only)

reaction, barrier, reaction energy (kcal/mol)
C=COC.COC[Si](C)(C)C>>COC(C)[O+](C)[CH-][Si](C)(C)C,60.9 ± 0.8,52.1 ± 0.8
C=COC.COC[Si](C)(C)C>>COC[Si](C)(C)CC(C)OC,86.0 ± 0.8,-21.0 ± 0.8
C=C1CNC(ON)O1>>C=C(O)C/N=C/ON,45.4 ± 0.6,3.9 ± 0.6
C=C1CNC(ON)O1>>CC(=O)C/N=C/ON,49.1 ± 0.6,-6.3 ± 0.6
C=C1CNC(ON)O1>>C=C1CN=CO1.NO,50.9 ± 0.6,10.9 ± 0.6
C=C1CNC(ON)O1>>C[C@]12CN[C@H](ON1)O2,65.5 ± 0.6,-11.7 ± 0.6
N=C(Cl)OC1C=N1>>O=C(Cl)NC1C=N1,36.0 ± 0.5,-22.9 ± 0.5
N=C(Cl)OC1C=N1>>ClC1C=N1.N=C=O,39.4 ± 0.5,-6.3 ± 0.5
N=C(Cl)OC1C=N1>>Cl.N#COC1C=N1,40.6 ± 0.5,18.8 ± 0.5
N=C(Cl)OC1C=N1>>[C-]#[N+]COC(=N)Cl,49.0 ± 0.5,-16.6 ± 0.5
N=C(Cl)OC1C=N1>>O=C(Cl)NN1C=C1,52.5 ± 0.5,30.3 ± 0.5
N=C(Cl)OC1C=N1>>N#CCl.N=CC=O,61.0 ± 0.5,-9.4 ± 0.5
N=C(Cl)OC1C=N1>>N=C(Cl)/C=N\C=O,64.8 ± 0.6,-31.6 ± 0.5
N=C(Cl)OC1C=N1>>N#CCl.OC1C=N1,70.6 ± 0.5,19.1 ± 0.5
C=C1CCCN=C(CC)O1>>CCC1=NCCCC(=O)C1,52.6 ± 0.8,-13.0 ± 0.7
C=C1CCCN=C(CC)O1>>CC=C=NCCCC(C)=O,58.0 ± 0.7,12.7 ± 0.7
C=C1CCCN=C(CC)O1>>C=CCC/C=N\C(=O)CC,69.3 ± 0.7,2.2 ± 0.7
C=C1CCCN=C(CC)O1>>C=CC(=C)OC(CC)N=C,69.4 ± 0.7,23.2 ± 0.7
C=C1CCCN=C(CC)O1>>CCC1=N[C@H]2CC[C@@]2(C)O1,89.1 ± 0.7,-7.0 ± 0.7
CP/C(S)=C1\SON1C>>C/N=C1\S(=O)C1(S)PC,23.1 ± 2.1,-24.4 ± 0.6
CP/C(S)=C1\SON1C>>CNC(=S=O)C(=S)PC,25.0 ± 2.1,-52.1 ± 0.6
C=C(C#COC)OCF>>C=C=C=COC.O=CF,48.7 ± 0.6,-4.1 ± 0.7
C=C(C#COC)OCF>>C=C(OCF)C(C)=C=O,64.3 ± 0.6,-44.6 ± 0.6
S=C1SNP2=CC=21>>S=C=C=CP1NS1,31.9 ± 0.5,-0.8 ± 0.5
S=C1SNP2=CC=21>>N=P/C=C1/SC1=S,42.0 ± 2.1,-9.7 ± 0.5
S=C1SNP2=CC=21>>C=C1P=NSC1=S,51.5 ± 0.5,-37.9 ± 0.5
S=C1SNP2=CC=21>>[S+]#CC1=P(=N[S-])C1,56.7 ± 0.5,16.7 ± 2.1
CCCO/N=C(/O)Cl>>CCCONC(=O)Cl,39.5 ± 0.6,-11.6 ± 0.6
CCCO/N=C(/O)Cl>>CCCON=C=O.Cl,44.4 ± 0.6,11.4 ± 0.6
CCCO/N=C(/O)Cl>>C=CC.O=NC(O)Cl,64.6 ± 0.6,33.3 ± 0.6
CC(=O)CCOCC(F)(F)F>>C=CC(C)=O.OCC(F)(F)F,63.2 ± 0.8,14.8 ± 0.8
CC(=O)CCOCC(F)(F)F>>C=C(O)CCOCC(F)(F)F,69.3 ± 0.8,12.1 ± 0.8
CC(=O)CCOCC(F)(F)F>>CC(=O)CCOC=C(F)F.F,79.0 ± 0.8,34.0 ± 0.8
CC(=O)CCOCC(F)(F)F>>CCC(C)=O.O=CC(F)(F)F,89.1 ± 0.8,12.2 ± 0.8
CC(=O)CCOCC(F)(F)F>>CC(=O)CCOC(F)(F)CF,91.8 ± 0.8,2.4 ± 0.8
CC(=O)CCOCC(F)(F)F>>C.O=C=CCOCC(F)(F)F,92.4 ± 0.8,27.1 ± 0.8
CC(=O)CCOCC(F)(F)F>>C=C=O.CCOCC(F)(F)F,93.5 ± 0.8,28.0 ± 0.8
C=CC(=C)OC.COCc1ccncc1>>COC[C@]12C=CN=C[C@H]1CC(OC)=CC2,38.6 ± 1.2,-10.6 ± 1.1
C=CCCOCC=O>>O=C1CCCCOC1,56.5 ± 0.3,-26.2 ± 0.3
C=CCCOCC=O>>C=CCC=O.C=CO,58.8 ± 0.3,10.3 ± 0.3
C=CCCOCC=O>>C=CC=C.O=CCO,69.6 ± 0.3,9.1 ± 0.3
C=CCCOCC=O>>C=CCCO/C=C/O,70.0 ± 0.3,8.2 ± 0.3
C=CCCOCC=O>>C=C=O.C=CCCO,83.9 ± 0.3,10.0 ± 0.3
C=CCCOCC=O>>CC(CC=O)CC=O,97.3 ± 2.0,-24.4 ± 0.3
COCNC(C)=O.O>>COCNC(C)(O)O,43.1 ± 0.6,6.8 ± 0.6
COCNC(C)=O.O>>CC(=O)O.COCN,45.8 ± 0.6,3.1 ± 0.6